Loss of isocyanic acid: 6 computed examples (gas phase, no zero-point energy; products apart; closed-shell steps only)

(reaction energy, barrier; kJ/mol)
CC/C=C/SC(=S)SNC=O → CC/C=C/SC(=S)S.N=C=O: 8 ± 3, 314 ± 9
CC(NN)C(N)=O → CCNN.N=C=O: 82 ± 2, 430 ± 2
NC(=O)c1cccc(CCO)c1 → N=C=O.OCCc1ccccc1: 74 ± 4, 341 ± 4
N#Cc1cccc(CC(N)=O)c1 → C=C1C=C(C#N)C=CC1.N=C=O: 195 ± 4, 314 ± 4
NCCc1cccc(C(N)=O)c1 → N=C=O.NCCc1ccccc1: 73 ± 4, 340 ± 4
C/C=C(\C)OC#N → CC#CC.N=C=O: 13 ± 2, 180 ± 2